[3+2] cycloaddition, calculated (gas phase, electronic energies; relative to separate molecules)

reaction energy, barrier in kcal/mol
C#[N+][O-].CN(C)/C=C\C=O | CN(C)[C@@H]1ON=C[C@@H]1C=O | -41.2 ± 0.7 | 10.1 ± 0.7
CN(C)/C=C\OC(F)(F)F.O=[O+][O-] | CN(C)[C@@H]1OOO[C@@H]1OC(F)(F)F | -57.6 ± 1.0 | -0.4 ± 1.0
C=[O+][O-].O=C=CC1CC1 | C(=C1\OCOO1)/C1CC1 | -53.6 ± 0.4 | -1.8 ± 0.4
C=CN(C)C.CN=[N+]=[N-] | CN1CC(N(C)C)N=N1 | -24.9 ± 0.6 | 21.6 ± 0.6
C=[N+]=[N-].O=C=CBr | Br/C=C1/N=NCO1 | -32.0 ± 0.5 | 12.4 ± 0.6
CN(C)/C=C/c1cccs1.[N-]=[N+]=N | CN(C)/C=C/[C@@]12N=NN[C@@H]1C=CS2 | -0.8 ± 1.0 | 33.1 ± 0.9
C=[N+]=[N-].O=C=Cc1ccccc1 | O=C=C[C@@]12C=CC=C[C@@H]1N=NC2 | 0.4 ± 0.8 | 30.6 ± 0.8
CN=[N+]=[N-].NC=C=O | CN1N=NC(N)C1=O | -49.0 ± 0.6 | 17.6 ± 2.2
C=C=O.CN=[N+]=[N-] | C=C1N=NN(C)O1 | 10.0 ± 0.5 | 31.4 ± 0.5
C=[N+](C)[O-].COC(=O)/C=C/N(C)C | COC(=O)[C@@H]1CN(C)O[C@H]1N(C)C | -24.8 ± 0.9 | 10.5 ± 0.9
C=[N+]=[N-].NC(=O)C=C=O | NC(=O)/C=C1\N=NCO1 | -26.1 ± 0.6 | 22.3 ± 0.6
C#[N+][O-].NC(=O)C=C=O | NC1(C=C=O)OC=NO1 | -19.0 ± 0.6 | 24.5 ± 0.6
C#[N+][O-].N#CC=C=O | N#C/C=C1\OC=NO1 | -40.3 ± 0.6 | 15.1 ± 0.6
C=C/C=C/N(C)C.C=[O+][O-] | CN(C)/C=C/C1COOC1 | -60.4 ± 0.7 | 1.8 ± 0.7
C=[N+]=[N-].O=C=Cc1ccccc1 | O=C=CC1=CC=C[C@@H]2CN=N[C@H]12 | -6.4 ± 0.8 | 24.8 ± 0.8